Calculated relative energies of isomers, kcal/mol (gas phase, electronic energies; best shapes found; machine-learned potential, ±0.6 kcal/mol)

COC(=O)ONC(=O)Cl  0.0
COC(=O)NOC(=O)Cl  0.4
COC1(Cl)ONC(=O)O1  11.8
COC1(Cl)ON=C(O)O1  20.7

CC(=O)NCCC(O)Cl  0.0
CC(=O)OC(CN)CCl  7.8
CC(=O)OC(Cl)CCN  8.1
C=C(O)OC(Cl)CCN  34.5